Calculated relative energies of isomers, eV (gas phase, electronic energies; best shapes found)

C[C@@H]1CC[C@@H](C)C1C=O < C[C@@H]1CC[C@@H](C)C1=CO < C[C@@H]1[C@H]2C[C@@H](C)[C@@H]1[C@H]2O < C=CCCC(C)/C=C/O
0.00, 0.29 ± 0.02, 1.02 ± 0.02, 1.14 ± 0.02

---

C[C@H]1C=C[C@@H](S)O1 < C=C1COC(S)C1 < S[C@@H]1C[C@@H]2C[C@@H]2O1 < C[C@@H]1C[C@@H]1OC=S < O[C@H]1C[C@H]1CC=S < OC(S)CC1C=C1
0.00, 0.15 ± 0.02, 0.53 ± 0.02, 0.66 ± 0.02, 0.83 ± 0.02, 1.94 ± 0.02

---

CCC(=O)[C@@H](C)[C@H](C)O < CC/C(O)=C(/C)C(C)O < CC[C@@]1(O)C[C@H](O)[C@@H]1C
0.00, 0.54 ± 0.02, 0.78 ± 0.02

---

C=CC(Oc1ccccc1)S(C)=O < CS(=O)/C=C/CC1C=CC=CC1=O < C=C[C-](Oc1ccccc1)[S+](C)O < C=CC1OC2(C=CC=CC2)O[S+]1[CH2-]
0.00, 0.41 ± 0.04, 0.97 ± 0.04, 1.85 ± 0.04